Calculated reactions (electronic energies, gas phase; relative to separate molecules)

C[SH:3].Cl[CH:2]1C[O:1]1 → C[S:3][CH:2](Cl)C[OH:1] (two become one): broken O1–C2, S3–H4; formed O1–H4, C2–S3; Ea = 2.23 ± 0.09 eV   ΔE = -1.59 ± 0.02 eV